Loss of propene: 12 computed examples (gas phase, electronic energies; products apart; closed-shell steps only; ±0.6 kcal/mol)

(barrier, reaction energy; kcal/mol)
CCCOC#CC[SiH](O)ON → C=CC.NO[SiH](O)CC=C=O: 35, -11
CCCN=C=C=C(C)F → C/C(F)=C\C#N.C=CC: 35, -19
CCCO/C=C(\F)C(C)=O → C=CC.CC(=O)C(F)C=O: 50, 13
C=CCC(C)(C=C)C=N → C=CC.C=CC(=C)C=N: 53, 18
C=C=C(CS)CCC → C=CC.CC#CCS: 56, 24
C=C(O)CCCC → C=C(C)O.C=CC: 60, 23
CCCO/C=C(\F)C(C)=O → C=CC.CC(=O)/C(F)=C/O: 66, 13
CC(C)N(C)CN → C=CC.CNCN: 69, 19
CCCOCOC(C)(C)C → C=CC.CC(C)(C)OCO: 74, 16
CCCC(N)(CO)CS → C=CC.[NH3+][C-](CO)CS: 82, 82
CSC(=O)CC(=O)C(C)C → C=CC.CSC(=O)CC=O: 88, 31
C=CC[C@@H](O)[C@@H](O)CN → C=CC.NCC(O)C=O: 90, 15